Loss of acetone, calculated reaction energy and barrier (electronic energies, gas phase; products apart; closed-shell steps only; from a machine-learned potential, ±0.02 eV)

reaction energy, barrier in eV
CC(=N)OC(C)(C)O | CC(=N)O.CC(C)=O | 0.44 | 2.85
CC(=N)OC(C)(C)O | CC(C)=O.CC(N)=O | -0.02 | 0.62
COSOC(C)C | CC(C)=O.COS | 0.22 | 2.43
C=C(C)/C(=C/N)C(C)(C)O | CC(C)=C=CN.CC(C)=O | 1.00 | 2.38
CC(C)(O)ONP | CC(C)=O.ONP | 0.57 | 2.15